Calculated reactions (electronic energies, gas phase; products apart; closed-shell steps only)

C[C@:1]1([NH:2][F:3])CCO[C@H:4]1Cl>>C[C@:1]1([F:3])CCO[C@@H:4](Cl)[NH:2]1
broken C1–C4, N2–F3; formed C1–F3, N2–C4
Ea = 2.59 ± 0.03 eV, ΔE = -2.30 ± 0.03 eV

Cl[C@@H]1OCC[C@]1([CH3:1])[NH:2][F:3]>>Cl[C@@H]1OCC[C@@]12[CH2:1][NH:2]2.[FH:3]
broken C1–H4, N2–F3; formed C1–N2, F3–H4
Ea = 2.80 ± 0.03 eV, ΔE = -0.76 ± 0.03 eV

Cl[C@@H]1OCC[C@:2]1([CH3:1])[NH:3][F:4]>>Cl[C@@H]1OCC[C@:2]1([NH:3][CH3:1])[F:4]
broken C1–C2, N3–F4; formed C1–N3, C2–F4
Ea = 3.00 ± 0.03 eV, ΔE = -1.73 ± 0.03 eV

C[C@:1]1([NH:2][F:3])CCO[C@H:4]1Cl>>C[C:1](CCO[CH:4](Cl)[F:3])=[NH:2]
broken C1–C4, N2–F3; formed F3–C4
Ea = 3.17 ± 0.03 eV, ΔE = -1.58 ± 0.03 eV

C[C@@:1]1([NH:2][F:3])[C@H](Cl)OC[CH2:4]1>>C[C:1](C(Cl)OC[CH2:4][F:3])=[NH:2]
broken C1–C4, N2–F3; formed F3–C4
Ea = 3.38 ± 0.03 eV, ΔE = -1.25 ± 0.03 eV


C=CC(C(Cl)=[C:2]=S)=[C:1]=C>>C=CC1=C(Cl)[C:2](=S)[C:1]1=C
formed C1–C2
Ea = 0.74 ± 0.03 eV, ΔE = -1.02 ± 0.03 eV

C=[C:1]=C(C=[CH2:2])C(Cl)=C=S>>C=[C:1]1C(C(Cl)=C=S)=C[CH2:2]1
formed C1–C2
Ea = 1.45 ± 0.03 eV, ΔE = -0.36 ± 0.03 eV

C=CC(=C=[CH2:1])C(Cl)=[C:2]=S>>C=C/C(C#[CH:1])=C(\Cl)[CH:2]=S
broken C1–H3; formed C2–H3
Ea = 1.93 ± 0.03 eV, ΔE = -0.45 ± 0.03 eV

S=C=C(Cl)C(=C=[CH2:1])C=[CH2:2]>>S=C=C(Cl)/C(C#[CH:1])=C/[CH3:2]
broken C1–H3; formed C2–H3
Ea = 1.96 ± 0.03 eV, ΔE = -0.16 ± 0.03 eV

C=CC(=C=[CH2:1])[C:2](=C=S)[Cl:3]>>C=CC(C#[CH:1])=[C:2]=C=S.[ClH:3]
broken C1–H4, C2–Cl3; formed Cl3–H4
Ea = 2.51 ± 0.03 eV, ΔE = 0.84 ± 0.03 eV


OCCO[N:3](C=[O:4])[CH2:2][NH2:1]>>OCCO/[N:3]=C\[OH:4].[NH:1]=[CH2:2]
broken N1–H5, C2–N3; formed O4–H5
Ea = 1.69 ± 0.03 eV, ΔE = 1.03 ± 0.03 eV

O=C[N:3](OCCO)[CH2:2][NH2:1]>>O=C[NH:3]OCCO.[NH:1]=[CH2:2]
broken N1–H4, C2–N3; formed N3–H4
Ea = 2.40 ± 0.03 eV, ΔE = 1.18 ± 0.03 eV

NC[N:1](C=[O:2])[O:3][CH2:4]CO>>NC/[N:1]=C/[OH:2].OC[CH:4]=[O:3]
broken N1–O3, C4–H5; formed O2–H5
Ea = 2.45 ± 0.03 eV, ΔE = -0.68 ± 0.03 eV

N[CH2:1][N:2](C=O)[O:3]CCO>>N/[CH:1]=[N:2]/C=O.OCC[OH:3]
broken C1–H4, N2–O3; formed O3–H4
Ea = 2.86 ± 0.09 eV, ΔE = -1.11 ± 0.03 eV

N[CH2:1][N:2](C=O)[O:3]CCO>>N/[CH:1]=[N:2]\C=O.OCC[OH:3]
broken C1–H4, N2–O3; formed O3–H4
Ea = 3.03 ± 0.03 eV, ΔE = -1.19 ± 0.03 eV


CC1CC([NH2:2])=[N:1]C1>>CC1CC(=[NH:2])[NH:1]C1
broken N2–H3; formed N1–H3
Ea = 2.25 ± 0.02 eV, ΔE = 0.07 ± 0.02 eV

CC1C[N:1]=C(N)[CH2:2]1>>CC1C[NH:1]C(N)=[CH:2]1
broken C2–H3; formed N1–H3
Ea = 3.90 ± 0.02 eV, ΔE = 0.56 ± 0.02 eV

CC1CN=[C:1]([NH2:2])[CH2:3]1>>CC(CN=[C:1]=[NH:2])[CH3:3]
broken C1–C3, N2–H4; formed C3–H4
Ea = 4.09 ± 0.02 eV, ΔE = 0.78 ± 0.02 eV

C[CH:1]1C[N:2]=[C:3](N)C1>>C[C@:1]12C[NH:2][C@@:3]1(N)C2
broken C1–H4; formed C1–C3, N2–H4
Ea = 4.11 ± 0.03 eV, ΔE = 1.94 ± 0.02 eV

N[C:4]1=N[CH2:3][CH:2]([CH3:1])C1>>N[CH:4](C[CH:2]=[CH2:1])N=[CH2:3]
broken C1–H5, C2–C3; formed C4–H5
Ea = 4.15 ± 0.02 eV, ΔE = 1.48 ± 0.02 eV


CCO/C=C(\C)[C:1]#C[NH:2][O:3][CH3:4]>>CCO/C=C(\C)[CH:1]=C=[NH:2].[O:3]=[CH2:4]
broken N2–O3, C4–H5; formed C1–H5
Ea = 0.96 ± 0.03 eV, ΔE = -1.54 ± 0.03 eV

CONC#C/[C:4](C)=C/[O:3][CH2:2][CH3:1]>>CONC#C[CH:4](C)C=[O:3].[CH2:1]=[CH2:2]
broken C1–H5, C2–O3; formed C4–H5
Ea = 2.21 ± 0.03 eV, ΔE = 0.66 ± 0.03 eV


CO[CH:1]([CH3:2])[N:3](N)C#[C:4]SC>>CO[CH:1]=[CH2:2].CS[CH:4]=C=[N:3]N
broken C1–N3, C2–H5; formed C4–H5
Ea = 2.19 ± 0.03 eV, ΔE = 0.44 ± 0.03 eV

CO[CH:1](C)N(N)C#[C:2]SC>>CO/[C:1](C)=[N+](N)\[C-]=[CH:2]\SC
broken C1–H3; formed C2–H3
Ea = 2.36 ± 0.03 eV, ΔE = 0.98 ± 0.03 eV

CS[C:2]#CN(N)C(C)O[CH3:1]>>CS[C@@H:2]1[C]N(N)[C@H](C)O[CH2:1]1
broken C1–H3; formed C1–C2, C2–H3
Ea = 2.55 ± 0.03 eV, ΔE = -0.34 ± 0.03 eV

CSC#C[N:4]([CH:3](C)[O:2][CH3:1])[NH2:5]>>CS[C-]=C=[N:4][NH2+:5][CH3:1].C[CH:3]=[O:2]
broken C1–O2, C3–N4; formed C1–N5
Ea = 3.37 ± 0.03 eV, ΔE = 1.38 ± 0.03 eV

COC(C)[N:1]([NH2:2])[C:3]#CSC>>COC(C)[N:1]=[NH:2].CSC#[CH:3]
broken N1–C3, N2–H4; formed C3–H4
Ea = 3.49 ± 0.03 eV, ΔE = 0.70 ± 0.03 eV